[1,3] hydrogen shift, calculated barrier and reaction energy (gas phase, no zero-point energy; closed-shell steps only; machine-learned potential)

barrier, reaction energy in kJ/mol
NC/C(O)=C/C=N/O | NCC(O)=C=CNO | 344 ± 2 | +155 ± 2
CC(NO)PC=C=O | CC(NO)/P=C/C=O | 209 ± 3 | +18 ± 2
C=C1NC=C(N)C1=O | CC1=NC=C(N)C1=O | 354 ± 9 | +17 ± 2
CN1CCOC1(C)NO | C[NH+]1CCOC1(C)[N-]O | 207 ± 3 | +186 ± 3
N=CNC1(F)CC[SiH2]1 | N/C=N/C1(F)CC[SiH2]1 | 202 ± 2 | +3 ± 2
C[C@H]1C=C[C@H](P)N(CS)C1 | CC1C=CC(P)[NH+](C[S-])C1 | 126 ± 3 | +78 ± 3
C=CC(OC)C(C)=S | C=CC(OC)C(=C)S | 254 ± 2 | +13 ± 2
O/N=C(/O)C=S | O=C(C=S)NO | 178 ± 2 | -27 ± 2
C=C(OC(C)C)C(=C=O)CC | C=C(OC(C)C)/C(C=O)=C\C | 284 ± 2 | 0 ± 2
PC(Cl)=C=CCl | P=C(Cl)/C=C\Cl | 180 ± 2 | -63 ± 2
COC1CC(=O)C(Cl)(Cl)O1 | COC1C=C(O)C(Cl)(Cl)O1 | 330 ± 3 | +39 ± 3
C=C(C[C@H](Cl)C[C@@H](N)O)NS | C/C(C[C@H](Cl)C[C@@H](N)O)=N/S | 248 ± 3 | -31 ± 3
CO[C]CS(C)=O | [CH2-][S+](O)C[C]OC | 222 ± 2 | +101 ± 2
CCC/N=C(/O)S | CCCNC(=O)S | 146 ± 2 | -63 ± 2
CC1=C(N)NCCO1 | CC1=C([NH3+])[N-]CCO1 | 240 ± 2 | +204 ± 2
CCC1CCNC(=O)C1 | CCC1C=C(O)NCC1 | 282 ± 3 | +93 ± 3
O=C1CC2CC=C(P2)C1=O | O=C1CC2CCC(=P2)C1=O | 257 ± 9 | +32 ± 3
[BH3-][S+]=C=NC | BS/C=N/C | 48 ± 2 | -99 ± 2
Cc1c[nH]nc1[SiH3] | CC1=CNNC1=[SiH2] | 270 ± 2 | +191 ± 2
CC(C=N)C(N)=O | C/C(C=N)=C(/N)O | 250 ± 2 | +52 ± 2
[BH3-][S+]=C=NCC(N)=O | BS/C=N/CC(N)=O | 62 ± 2 | -101 ± 2
COC(O[SiH3])C(N)(N)CO | CO[C-](O[SiH3])C(N)([NH3+])CO | 287 ± 3 | +244 ± 3
C=C(NS)/C(S)=C/C | C/C=C(S)/C(C)=N\S | 242 ± 2 | -24 ± 2
CO[C]CCC(C)=O | CO[C]C/C=C(/C)O | 317 ± 2 | +33 ± 1
C=COCC(=S)C(C)OC | C=CO/C=C(/S)C(C)OC | 241 ± 3 | -8 ± 3